Computed barriers and reaction energies (gas phase, electronic energies; reactants and products apart; from a machine-learned potential, ±0.6 kcal/mol)

reactant: N/C(=C(\CCO)[NH2:3])[CH2:1][OH:2]
product: NC(C(CCO)=[NH:3])=[CH2:1].[OH2:2]
bonds: broken C1–O2, N3–H4; formed O2–H4
barrier: 37.1 kcal/mol
reaction energy: 2.5 kcal/mol

reactant: N/[C:1](C[OH:2])=[C:3](/N)CCO
product: N[C@:1]1([C@@H:3](N)CCO)C[O:2]1
bonds: broken O2–H4; formed C1–O2, C3–H4
barrier: 56.2 kcal/mol
reaction energy: 9.7 kcal/mol

reactant: N/[C:1](C[OH:2])=C(\CCO)[NH2:3]
product: N[CH:1](C[OH:2])C(CCO)=[NH:3]
bonds: broken O2–H4, N3–H5; formed C1–H4, O2–H5
barrier: 56.7 kcal/mol
reaction energy: -5.4 kcal/mol

reactant: N/C(CO)=C(/N)[CH2:1][CH2:2][OH:3]
product: N/C(CO)=C(/N)[CH:1]=[CH2:2].[OH2:3]
bonds: broken C1–H4, C2–O3; formed O3–H4
barrier: 63.3 kcal/mol
reaction energy: 10.0 kcal/mol

reactant: N/C(CCO)=[C:1](/N)[CH2:2][OH:3]
product: N/C(CCO)=[CH:1]/N.[CH2:2]=[O:3]
bonds: broken C1–C2, O3–H4; formed C1–H4
barrier: 66.5 kcal/mol
reaction energy: 20.7 kcal/mol

reactant: N/C(CO)=C(/[NH2:1])[CH2:2]CO
product: N/C(CO)=C(/[NH3+:1])[CH-:2]CO
bonds: broken C2–H3; formed N1–H3
barrier: 74.8 kcal/mol
reaction energy: 50.5 kcal/mol


reactant: C#CC(=S)[CH:2]=[S:3].CC(S)NC[SH:1]
product: C#CC(=S)[C@@H:2]([S:1]CN[C@@H](C)S)[SH:3]
bonds: broken S1–H4; formed S1–C2, H4–S3
barrier: 22.6 kcal/mol
reaction energy: -19.9 kcal/mol


reactant: CC(=S)[C@H:1](C)[C@@H:2]1C[C@@H:3]1C=[O:4]
product: CC(=S)/[C:1](C)=[CH:2]\C/[CH:3]=C\[OH:4]
bonds: broken C1–H5, C2–C3; formed O4–H5
barrier: 36.6 kcal/mol
reaction energy: 3.9 kcal/mol